Easiest reactions found, calculated (electronic energies, gas phase; relative to separate molecules; products apart, ions in contact; closed-shell steps only; from a machine-learned potential)

**NC/C(O)=C/S.O[C@]12C[C@H]1N2F**

| product | barrier (kcal/mol) | reaction energy (kcal/mol) | kind |
|---|---|---|---|
| F.NC/C(O)=C/S.O=C1CC=N1 | -6.5 ± 0.9 | -76.6 ± 0.8 | loss of hydrogen fluoride |

---

**CN(C)CC/C=C/O**

| product | barrier (kcal/mol) | reaction energy (kcal/mol) | kind |
|---|---|---|---|
| CN(C)CCCC=O | 62.7 ± 0.6 | -9.3 ± 0.6 | [1,3] hydrogen shift |
| CN1CCC(CO)C1 | 97.9 ± 0.6 | -17.9 ± 0.6 |  |

---

**C/C(F)=C(/C)N1CO1**

| product | barrier (kcal/mol) | reaction energy (kcal/mol) | kind |
|---|---|---|---|
| C/C(=N/C=O)C(C)F | 21.4 ± 2.1 | -61.6 ± 0.6 |  |
| CC1=NCOC1(C)F | 27.9 ± 2.1 | -70.7 ± 0.6 | [1,3] shift of a group |
| C=C(F)/C(C)=N/CO | 34.9 ± 0.6 | -43.0 ± 0.6 |  |

---

**OC1=C(Cl)NC1F**

| product | barrier (kcal/mol) | reaction energy (kcal/mol) | kind |
|---|---|---|---|
| N=C(Cl)/C(O)=C/F | 25.6 ± 0.5 | -24.1 ± 0.5 | ring opening |
| O=CC(F)N[C]Cl | 61.9 ± 0.5 | 9.0 ± 0.5 |  |
| F.OC1=C(Cl)N=C1 | 66.1 ± 0.6 | 39.2 ± 0.5 | loss of hydrogen fluoride |
| OC1C(Cl)=[NH+][C-]1F | 66.2 ± 0.5 | 34.2 ± 0.5 | [1,2] hydrogen shift |
| OC1=CNC1(F)Cl | 66.5 ± 0.5 | -0.1 ± 0.5 | [1,3] shift of a group |
| O[C]C(Cl)/N=C/F | 74.7 ± 0.5 | 27.5 ± 0.5 |  |

---

**N#CC(=O)C1=CCO1**

| product | barrier (kcal/mol) | reaction energy (kcal/mol) | kind |
|---|---|---|---|
| C=CC(=O)C(=O)C#N | 29.1 ± 0.6 | -23.1 ± 0.6 | ring opening |
| C#CC(=O)C#N.C=O | 68.5 ± 0.6 | 25.1 ± 0.6 | retro-[2+2] cycloaddition |
| N#C/C(O)=C1/C=CO1 | 86.5 ± 0.6 | 10.0 ± 0.6 | [1,5] hydrogen shift |

---

**CCCC(Cl)([SiH2]C)SF**

| product | barrier (kcal/mol) | reaction energy (kcal/mol) | kind |
|---|---|---|---|
| CCCC(=S)Cl.C[SiH2]F | 31.6 ± 0.6 | -39.5 ± 0.6 |  |
| CC/C=C(/[SiH2]C)SF.Cl | 37.7 ± 0.6 | 13.1 ± 0.6 | loss of hydrogen chloride |
| CCCC(F)(Cl)S[SiH2]C | 46.1 ± 0.6 | -28.3 ± 0.6 |  |

---

**C[C@H](O)[C@@H](N)S.O=C(O)Br**

| product | barrier (kcal/mol) | reaction energy (kcal/mol) | kind |
|---|---|---|---|
| C[C@H]1[NH2+][C@H]1S.O.O=C([O-])Br | 32.4 ± 0.7 | 7.8 ± 0.7 | loss of water |
| C[C@H](OC(O)(O)Br)[C@@H](N)S | 39.8 ± 0.7 | -3.3 ± 0.7 | addition |

---

**C=NSCN=S.OC=C=C=S**

| product | barrier (kcal/mol) | reaction energy (kcal/mol) | kind |
|---|---|---|---|
| OC1C#CSCN1SCN=S | 18.9 ± 2.2 | 6.9 ± 2.2 | [4+2] cycloaddition |